Calculated reactions, lowest barriers found (electronic energies, gas phase; relative to the pair in contact; products in contact; machine-learned potential)

From O=CCO.[CH2-]C#N
→ CC#N.O=CC[O-]: activation energy 2.0 ± 0.5 kcal/mol, ΔE = -0.8 ± 0.5 kcal/mol  (hydrogen transfer between molecules)
→ N#CCC([O-])CO: activation energy 5.7 ± 0.5 kcal/mol, ΔE = -15.2 ± 0.5 kcal/mol  (addition)
→ CC#N.[O-]/C=C/O: activation energy 18.4 ± 0.5 kcal/mol, ΔE = 1.7 ± 0.5 kcal/mol  (hydrogen transfer between molecules)
→ N#CCCC([O-])O: activation energy 68.9 ± 0.5 kcal/mol, ΔE = -18.9 ± 0.5 kcal/mol

* * *

From C[S-].O=CCCl
→ CSCC=O.[Cl-]: activation energy 3.5 ± 0.4 kcal/mol, ΔE = -30.4 ± 0.4 kcal/mol  (substitution at carbon)

* * *

From O=CCc1ccc(C(F)(F)F)cc1.[OH-]
→ O.O=CCc1c[c-]c(C(F)(F)F)cc1: activation energy 12.8 ± 1.0 kcal/mol, ΔE = 7.7 ± 1.0 kcal/mol  (hydrogen transfer between molecules)